Calculated start, saddle point and product (gas phase, electronic energies; machine-learned potential, ±3 kJ/mol)

C=CCC(C)(N)C(=O)CN → C[C@H]1C[C@@](C)(N)/C(=C/N)O1

24
reactant, positions in Å
C 1.805 -0.067 -2.657
C 0.987 0.599 -1.841
C -0.432 0.216 -1.569
C -0.621 -0.395 -0.165
C -2.098 -0.714 0.054
N 0.147 -1.618 0.043
C -0.241 0.649 0.893
O -0.561 1.809 0.744
C 0.510 0.196 2.132
N 0.729 1.226 3.125
H 2.828 0.244 -2.808
H 1.462 -0.934 -3.208
H 1.361 1.471 -1.313
H -1.073 1.093 -1.649
H -0.766 -0.527 -2.297
H -2.696 0.190 -0.044
H -2.260 -1.144 1.042
H -2.429 -1.434 -0.694
H 1.068 -1.528 -0.370
H -0.308 -2.388 -0.433
H 1.469 -0.212 1.804
H -0.015 -0.654 2.568
H -0.163 1.583 3.444
H 1.181 2.018 2.686

24
transition state, 197 kJ/mol above the reactant
C 1.799 0.575 -1.150
C 0.541 1.027 -1.603
C -0.561 0.042 -1.603
C -0.889 -0.536 -0.145
C -2.400 -0.447 0.060
N -0.373 -1.906 -0.060
C -0.200 0.375 0.838
O -0.488 1.585 0.780
C 0.966 -0.046 1.536
N 1.496 0.830 2.464
H 2.611 1.294 -1.140
H 2.094 -0.410 -1.503
H 0.319 2.081 -1.687
H -1.472 0.470 -2.015
H -0.282 -0.831 -2.199
H -2.720 0.593 0.042
H -2.683 -0.881 1.020
H -2.914 -0.993 -0.733
H -0.754 -2.449 -0.824
H -0.718 -2.345 0.788
H 1.576 0.256 0.033
H 1.226 -1.090 1.622
H 1.239 1.788 2.272
H 2.466 0.700 2.692

24
product, -18 kJ/mol relative to the reactant
C 1.958 0.499 -1.848
C 0.658 1.027 -1.282
C -0.548 0.098 -1.438
C -0.600 -0.684 -0.120
C -2.012 -1.108 0.259
N 0.328 -1.823 -0.223
C -0.005 0.330 0.817
O 0.796 1.221 0.141
C -0.150 0.427 2.139
N 0.568 1.342 2.929
H 2.767 1.192 -1.620
H 1.881 0.405 -2.932
H 0.448 2.011 -1.703
H -1.460 0.686 -1.545
H -0.455 -0.562 -2.299
H -2.678 -0.248 0.332
H -2.013 -1.630 1.216
H -2.408 -1.792 -0.493
H -0.077 -2.544 -0.810
H 0.466 -2.226 0.696
H 2.186 -0.474 -1.420
H -0.775 -0.279 2.664
H 0.992 2.062 2.365
H 0.010 1.752 3.661

Changing bonds at start, saddle and product (Å; atoms numbered as listed): C9-H21 1.09, 1.65, 4.35; C1-H21 4.48, 1.24, 1.09; C2-O8 3.25, 2.66, 1.44


C=C1[C@@H](C)OCN(N)[C@@H]1O → C/C=C(\C)C(O)N(N)C=O

22
reactant, positions in Å
C -0.381 0.493 -2.110
C -0.049 0.455 -0.821
C -0.951 0.827 0.335
C -2.432 0.742 0.027
O -0.633 0.011 1.469
C -0.137 -1.249 1.063
N 1.165 -1.178 0.433
N 2.230 -1.429 1.336
C 1.317 0.014 -0.374
O 1.917 1.051 0.412
H 0.339 0.219 -2.869
H -1.364 0.794 -2.443
H -0.700 1.843 0.645
H -2.714 1.448 -0.754
H -2.995 0.980 0.926
H -2.704 -0.262 -0.300
H -0.840 -1.701 0.359
H -0.044 -1.868 1.948
H 2.956 -1.912 0.825
H 2.610 -0.546 1.663
H 1.968 -0.201 -1.226
H 2.292 1.694 -0.193

22
transition state, 251 kJ/mol above the reactant
C -0.633 -0.593 -1.549
C -0.078 0.497 -0.877
C -0.860 1.178 0.047
C -2.336 1.372 -0.037
O -0.661 -0.316 1.449
C -0.099 -1.298 0.825
N 1.242 -1.084 0.309
N 2.234 -1.319 1.294
C 1.339 0.205 -0.400
O 1.841 1.214 0.464
H 0.010 -1.243 -2.129
H -1.681 -0.602 -1.817
H -0.339 1.853 0.709
H -2.553 2.341 -0.490
H -2.753 1.374 0.968
H -2.839 0.603 -0.616
H -0.673 -1.446 -0.307
H -0.250 -2.301 1.224
H 3.065 -1.648 0.820
H 2.462 -0.446 1.758
H 2.033 0.077 -1.234
H 2.378 1.811 -0.057

22
product, -68 kJ/mol relative to the reactant
C -0.814 -0.740 -1.369
C -0.269 0.338 -0.483
C -0.871 1.495 -0.200
C -2.209 1.951 -0.688
O -0.910 -1.234 1.753
C 0.233 -1.621 1.704
N 1.199 -1.171 0.834
N 2.496 -1.645 1.107
C 1.112 0.038 0.051
O 1.688 1.061 0.845
H -0.047 -1.103 -2.056
H -1.657 -0.396 -1.961
H -0.378 2.160 0.498
H -2.141 2.952 -1.116
H -2.911 2.006 0.145
H -2.633 1.290 -1.437
H -1.146 -1.586 -0.766
H 0.639 -2.424 2.332
H 2.898 -1.993 0.246
H 3.058 -0.865 1.427
H 1.761 -0.140 -0.818
H 1.753 1.853 0.306

Changing bonds at start, saddle and product (Å; atoms numbered as listed): C3-O5 1.43, 2.06, 3.36; C6-H17 1.09, 1.28, 2.83; C1-H17 3.33, 1.51, 1.09


OC1(F)CCC1=S → O=C(F)C1(S)CC1

12
reactant, positions in Å
O 1.212 1.591 -0.339
C 0.338 0.577 -0.562
F 0.046 0.476 -1.911
C -0.946 0.547 0.274
C -0.732 -0.981 0.496
C 0.680 -0.818 -0.027
S 2.080 -1.586 0.091
H 2.090 1.284 -0.593
H -0.825 1.124 1.185
H -1.843 0.844 -0.258
H -1.331 -1.588 -0.182
H -0.819 -1.374 1.506

12
transition state, 125 kJ/mol above the reactant
O 1.398 1.362 -1.156
C 0.408 0.554 -0.962
F -0.559 0.703 -1.843
C -0.849 0.363 0.711
C -0.822 -1.076 0.319
C 0.515 -0.554 -0.091
S 1.992 -0.770 0.720
H 2.104 0.995 -0.547
H -0.433 0.648 1.664
H -1.554 1.025 0.229
H -1.508 -1.345 -0.472
H -0.746 -1.808 1.109

12
product, -56 kJ/mol relative to the reactant
O 1.367 1.015 -1.952
C 0.410 0.719 -1.324
F -0.830 0.881 -1.854
C -0.893 0.399 0.870
C -0.723 -0.941 0.250
C 0.338 0.126 0.029
S 1.868 0.043 0.925
H 2.513 -0.760 0.070
H -0.712 0.495 1.930
H -1.625 1.069 0.452
H -1.346 -1.188 -0.595
H -0.418 -1.761 0.880

Bond lengths, start to saddle to product (Å; atoms in order): O1-H8 0.96, 1.00, 2.93; C2-C4 1.53, 2.10, 2.57; C4-C6 2.14, 1.83, 1.52; S7-H8 2.95, 2.18, 1.34